Isomers, calculated energies in kcal/mol (electronic energies, gas phase; best shapes found; from a machine-learned potential, ±0.8 kcal/mol)

CC1(C)C(=O)C[C@@H]2C[C@H]1C[SiH2]2 < CC1(C)C(O)=C[C@@H]2C[C@H]1C[SiH2]2 < CC(C)[C@@H]1C[SiH2][C@H](C=C=O)C1 < C=C(C)[C@@H]1C[SiH2][C@H](/C=C/O)C1
0.0, 8.4, 24.3, 31.9